[1,3] shift of a group: 10 computed examples (electronic energies, gas phase; closed-shell steps only)

(barrier, reaction energy; kcal/mol)
CCOC1(C)NC1=S | CCOC1(C)SC1=N | 12 ± 1 | -13 ± 1
C=NOC(C)=C=O | C=NC(=O)C(C)=O | 18 ± 2 | -57 ± 1
C/C=C1\C(O)=CON1C | C/C=C1/N(C)C1(O)C=O | 27 ± 2 | -14 ± 1
CC(=S)C1(C(N)=O)[C@H](C)[C@H]1C | CC1=C(C(N)=O)[C@H](C)[C@@H](C)S1 | 37 ± 1 | -24 ± 1
COC1=CCC(Cl)O1 | COC(=O)[C@H]1C[C@@H]1Cl | 52 ± 2 | -10 ± 1
CC1(F)N=C(Br)C1=O | CC1=NC(F)(Br)C1=O | 57 ± 1 | 0 ± 1
CC(C)(N)/C=C/CS | C=CC(S)C(C)(C)N | 57 ± 2 | 1 ± 1
CC12COCN(SC1)C2=O | CC12COCN=C1OSC2 | 61 ± 2 | 9 ± 1
CC1=CCC(Br)CO1 | CC(=O)[C@@H]1C[C@H](Br)C1 | 64 ± 2 | 6 ± 1
C=CC(C)C#COCCO | C=CC(C)C(=C=O)CCO | 66 ± 1 | -37 ± 1